Easiest reactions found, calculated (electronic energies, gas phase; products apart; closed-shell steps only; machine-learned potential)

Start: O=C1C(=S)CN2CC12

| product | barrier (kcal/mol) | reaction energy (kcal/mol) |
|---|---|---|
| O=C1C(S)=CN2CC12 | 53.9 ± 0.6 | -8.7 ± 0.6 |
| C=C(S)C(=O)C1C=N1 | 57.8 ± 0.6 | 16.6 ± 0.6 |
| O=C1C([S-])=C[NH+]2CC12 | 68.1 ± 0.6 | 26.1 ± 0.6 |
| [O-][C@@H]1C(=S)C=[N+]2C[C@@H]12 | 77.8 ± 0.6 | 63.0 ± 2.1 |
| OC1=C2CN2CC1=S | 80.2 ± 0.6 | 27.0 ± 0.6 |
| OC1=CCN=CC1=S | 88.6 ± 0.6 | -26.1 ± 0.6 |
| O[C@]12C(=S)CN3[C@H]1[C@@H]32 | 99.4 ± 2.1 | 32.8 ± 0.6 |

Start: C=C(C)C1=CN(C)C1Br

| product | barrier (kcal/mol) | reaction energy (kcal/mol) |
|---|---|---|
| C=C(C)C(/C=N/C)=C\Br | 27.4 ± 0.6 | -12.7 ± 0.6 |
| C=C(C)C(=C/Br)/C=N/C | 33.0 ± 0.7 | -11.8 ± 0.6 |
| C=C(C)C1=CN(CBr)C1 | 75.6 ± 0.7 | -3.9 ± 0.6 |

Start: CC1(C)CC(=O)C(=O)ON1F

| product | barrier (kcal/mol) | reaction energy (kcal/mol) |
|---|---|---|
| CC(C)(CC(=O)C(=O)F)N=O | 31.8 ± 0.8 | -26.2 ± 0.8 |
| CC1(C)C=C(O)C(=O)ON1F | 71.9 ± 0.8 | -2.0 ± 0.8 |
| CC(C)=NOC(=O)C(=O)CF | 83.3 ± 0.8 | -31.9 ± 0.8 |

Start: CC/C(C)=C(/F)C(Cl)=C=O

| product | barrier (kcal/mol) | reaction energy (kcal/mol) |
|---|---|---|
| CCC1(C)C(=O)C(Cl)=C1F | 22.0 ± 0.7 | -7.0 ± 0.7 |
| C/C=C(C)/C(F)=C(/Cl)C=O | 26.8 ± 0.7 | -6.8 ± 0.7 |
| C/C=C(C)\C(F)=C(\Cl)[C]O | 52.7 ± 0.7 | 38.3 ± 0.7 |
| C=C(C)/C(F)=C(/Cl)C(C)=O | 57.4 ± 0.7 | -8.4 ± 0.7 |

Start: C/C=C1/[C@@H](C)[C@@H](O)[C@@H]1SC

| product | barrier (kcal/mol) | reaction energy (kcal/mol) |
|---|---|---|
| C/C=C(\CC)C(C=O)SC | 48.3 ± 0.7 | -11.3 ± 0.7 |
| C/C=C(\CSC)C(C)C=O | 76.2 ± 0.7 | -11.2 ± 0.7 |
| C/C=C(/CC)C(C=O)SC | 77.5 ± 0.7 | -9.7 ± 0.7 |

Start: C=C(Cl)[C@@H]1/C(=C/C)C[C@H]1O

| product | barrier (kcal/mol) | reaction energy (kcal/mol) |
|---|---|---|
| C=C(Cl)/C=C(/CC)CC=O | 50.2 ± 0.7 | -11.0 ± 0.7 |
| C/C=C(/C=C(\C)Cl)CC=O | 67.5 ± 0.7 | -12.8 ± 0.7 |
| C=C(Cl)C/C(=C/C)CC=O | 75.9 ± 0.7 | -11.7 ± 0.7 |
| C=C(Cl)C(C=O)/C(C)=C/C | 77.7 ± 0.7 | -9.8 ± 0.7 |

Start: C=C1SC(=O)[C@@H](O)[C@@H]1[SiH2]F

| product | barrier (kcal/mol) | reaction energy (kcal/mol) |
|---|---|---|
| C/C(=C/[SiH2]F)SC(=O)C=O | 50.7 ± 0.7 | 13.2 ± 0.7 |
| C=C1S[C@@]2(O)O[C@H]2[C@@H]1[SiH2]F | 52.3 ± 0.7 | 25.7 ± 0.7 |
| C=C(S)C(C=O)[SiH2]F.[C-]#[O+] | 54.6 ± 0.8 | 20.6 ± 0.7 |
| CC1=[S+]C([O-])=C(O)C1[SiH2]F | 70.3 ± 0.7 | 20.4 ± 0.8 |
| C=C=CC(O)C(=S)O[SiH2]F | 72.6 ± 0.7 | 10.6 ± 0.7 |
| C=C1SC(O)=C(O)C1[SiH2]F | 82.2 ± 0.7 | 15.8 ± 0.7 |
| C=C(C[SiH2]F)SC(=O)C=O | 95.8 ± 0.7 | 14.2 ± 0.7 |

Start: O=C1C(Cl)=CC1O

| product | barrier (kcal/mol) | reaction energy (kcal/mol) |
|---|---|---|
| O=C=C(Cl)/C=C/O | 25.6 ± 0.5 | 3.1 ± 0.5 |
| O=C1C=CC1(O)Cl | 66.7 ± 0.5 | -3.2 ± 0.5 |
| O=C/C=C/Cl.[C-]#[O+] | 68.5 ± 0.5 | -11.4 ± 0.5 |
| O=C=C(Cl)CC=O | 77.5 ± 2.1 | -3.8 ± 0.5 |
| O=C1[C@@H](Cl)[C@@H]2O[C@H]12 | 80.6 ± 0.6 | 17.5 ± 0.5 |

Start: C1=NOCCCC1

| product | barrier (kcal/mol) | reaction energy (kcal/mol) |
|---|---|---|
| C=CCCCN=O | 59.9 ± 0.5 | 19.1 ± 0.5 |
| C=CCONC=C | 69.8 ± 0.5 | 25.0 ± 0.5 |
| C=CCC/C=N\O | 71.2 ± 0.5 | 3.5 ± 0.5 |
| [C]1CCCCON1 | 71.9 ± 0.5 | 31.0 ± 0.5 |
| N=C1CCCCO1 | 78.0 ± 0.5 | -44.5 ± 0.5 |

Start: CC/C(=C\F)CF

| product | barrier (kcal/mol) | reaction energy (kcal/mol) |
|---|---|---|
| C=C(CC)C(F)F | 61.6 ± 0.5 | -7.7 ± 0.5 |
| C=C.F/C=C/CF | 83.5 ± 2.1 | 28.6 ± 0.5 |
| CC=C=CF.CF | 107.4 ± 0.5 | 41.2 ± 0.5 |
| CC/C(F)=C\CF | 112.5 ± 0.5 | -1.8 ± 0.5 |

Start: CC(=O)CC1=C(Cl)C1

| product | barrier (kcal/mol) | reaction energy (kcal/mol) |
|---|---|---|
| C=C=C(Cl)CC(C)=O | 46.4 ± 2.1 | -18.8 ± 0.6 |
| C[C@@H]1C=C2C[C@@]2(Cl)O1 | 66.6 ± 0.6 | 20.5 ± 0.6 |
| CC(=O)C=C=C(C)Cl | 68.9 ± 2.1 | -23.8 ± 0.6 |
| C=C(O)CC1=C(Cl)C1 | 69.6 ± 0.6 | 11.4 ± 0.6 |
| C=C1C=C1Cl.CC=O | 72.5 ± 0.6 | 34.1 ± 0.6 |
| CC1=C[C@@H]2C[C@]2(Cl)O1 | 73.0 ± 0.6 | -24.0 ± 0.6 |
| C[C@@H]1CC2=C[C@@]2(Cl)O1 | 76.1 ± 0.6 | 18.3 ± 0.6 |

Start: CC[C@@]12CC[C@@H]1CN[C@H]2O

| product | barrier (kcal/mol) | reaction energy (kcal/mol) |
|---|---|---|
| CC[C@@]1(C=O)CC[C@@H]1CN | 40.0 ± 0.7 | 7.8 ± 0.7 |
| CC[C@@]1(CO)CC[C@@H]1C=N | 85.9 ± 2.1 | 12.6 ± 0.7 |
| CC[C@H]1CC[C@@H]1CNC=O | 89.5 ± 0.7 | -6.1 ± 0.7 |